Easiest reactions found, calculated (electronic energies, gas phase; products apart; from a machine-learned potential)

C/C(C=O)=C1/CC(P)CO1

| product | reaction energy (eV) | barrier (eV) | kind |
|---|---|---|---|
| C/C(=C/O)C1=CC(P)CO1 | 0.28 ± 0.03 | 1.29 ± 0.03 | [1,5] hydrogen shift |
| C=C(OCC=P)C(C)C=O | 1.13 ± 0.03 | 2.59 ± 0.03 |  |
| CC1=COP[C@H]2CO[C@H]1C2 | 2.19 ± 0.03 | 2.91 ± 0.03 |  |

CC[Si](C)(C)S

| product | reaction energy (eV) | barrier (eV) | kind |
|---|---|---|---|
| CC.C[Si](C)=S | 0.99 ± 0.02 | 2.26 ± 0.02 | loss of ethane |
| C.CC[Si](C)=S | 0.98 ± 0.02 | 2.32 ± 0.02 | loss of methane |
| C=[Si](C)CC.S | 3.01 ± 0.02 | 3.39 ± 0.02 | loss of hydrogen sulfide |
| CC=[Si](C)C.S | 2.98 ± 0.02 | 3.39 ± 0.02 | loss of hydrogen sulfide |
| C[Si](C)(C)CS | 0.74 ± 0.02 | 3.96 ± 0.02 |  |
| CC[SiH](C)CS | 1.33 ± 0.02 | 4.20 ± 0.02 |  |

COC(O)(O)C(C)=O

| product | reaction energy (eV) | barrier (eV) | kind |
|---|---|---|---|
| CC(=O)C(=O)O.CO | 0.22 ± 0.01 | 1.70 ± 0.01 | loss of methanol |
| CO[C@]1(O)O[C@]1(C)O | 0.89 ± 0.01 | 1.86 ± 0.01 |  |
| COC(=O)C(C)=O.O | 0.12 ± 0.01 | 1.99 ± 0.01 | loss of water |
| C=C(O)C(=O)O.CO | 0.46 ± 0.01 | 2.47 ± 0.02 | loss of methanol |
| C=O.CC(O)=C(O)O | 1.49 ± 0.01 | 2.64 ± 0.01 | loss of formaldehyde |
| C=C(O)C(O)(O)OC | 0.60 ± 0.01 | 3.40 ± 0.01 | [1,3] hydrogen shift |